Isomers by computed energy, kcal/mol (electronic energies, gas phase; best shapes found; machine-learned potential, ±0.9 kcal/mol)

isomer,energy
C=C(/C=C(\C)CO)NC,0.0
C/C(=C/C=C\O)N(C)C,3.6
C=C(/C=C/CO)N(C)C,7.5
C=[N+](C)[C-](C)/C=C/CO,29.4

isomer,energy
OB(O)OC1(CC2CC2)CC=CO1,0.0
C=CC(OC(=O)C/C=C/C)B(O)O,18.5
OB(O)C1=CCC(O)(CC2CC2)O1,22.1
C=CC(OC(=O)CC1CC1)B(O)O,24.2
O=C(CC1CC1)OC/C=C/B(O)O,24.8
OB(O)C1CCO/C(=C/C2CC2)O1,39.3
C=CC(O/C(O)=C/C1CC1)B(O)O,54.2